Calculated relative energies of isomers, kcal/mol (gas phase, no zero-point energy; best shapes found)

isomer,energy
O=C/C=C/C=C\[N+](=O)[O-],0.0
O=CC1C=CC=[N+]([O-])O1,7.0 ± 0.6
O=[N+]1C=CC(/C=C/[O-])O1,47.1 ± 2.1

isomer,energy
CC(=O)C(C)CC=O,0.0
C=C(C)C(C)OC=O,4.5 ± 0.3
C/C=C(\C)COC=O,6.0 ± 0.3
C=C1C[C@@H](O)O[C@@H]1C,9.1 ± 0.3
C=C1COCOC1C,21.8 ± 0.3

isomer,energy
OCCCC1CO1,0.0
CO[C]CCCO,47.4 ± 0.3
[CH2-]/[O+]=C/CCCO,50.8 ± 0.3

isomer,energy
C=C/C=P/N(O)C=C,0.0
C=C/C=P/C(C)N=O,7.6 ± 0.6
C=C/C=P\C(C)N=O,8.8 ± 0.6
C=C=CP1C(C)N1O,16.3 ± 0.6
C=C=CPC(C)N=O,20.5 ± 0.6

isomer,energy
C=C(Br)/C(C)=C/CN,0.0
CC1=C(Br)CC1CN,2.1 ± 0.6
C=C(Br)[C@@H](C)[C@@H]1CN1,10.0 ± 0.6

isomer,energy
CC(=O)OCC1CO1,0.0
CO[C]COC(C)=O,47.3 ± 0.3
CC(=O)CO[C]CO,58.7 ± 0.3
C[OH+][C-]1COC(=O)C1,60.0 ± 0.3
C=C(O)OC[C]OC,74.0 ± 0.3